Calculated relative energies of isomers, eV (electronic energies, gas phase; best shapes found; from a machine-learned potential, ±0.03 eV)

C/C(=C\C#N)C(N)=O  0.00
C=C(C=C=N)C(N)=O  1.13
CC1(CC#N)NC1=O  1.51

C/C=N\[Si@](C)(OC)[C@@H](O)CO  0.00
CCN1C[Si@@]1(OC)[C@@H](O)CO  1.37
CCN1OC[C@H](O)[Si@@]1(C)OC  1.41
CCN(OC)[Si](C)(C=O)OC  1.83
C/C=N/OC[C@H](O)[Si@@H](C)OC  2.18

C=C1CN(O)C(C)N1C  0.00
C/C=[N+](\[O-])C/C(C)=N\C  0.31
C=CN(O)C/C(C)=N\C  0.61

C=C1C[C@@H](N)C[C@]1(C)F  0.00
C[C@]1(F)C[C@H](N)[C@H]2C[C@H]21  0.34
CC(C)(F)[C@@H]1C[C@@H]1C=N  0.65
CC(F)(CC=N)C1CC1  0.83
CC(F)(/C=C/N)C1CC1  0.87

C/C=C\S/C=C\C(=S)CC  0.00
CCC1=C=CSCC(C)S1  0.44
C/C=C\SC=C=C(S)CC  0.86

C=C(N)N(N)C=O  0.00
N=C1COCN1N  0.39
NC1=COCN1N  1.01
COCN(N)C#N  1.10